Loss of methane, calculated barrier and reaction energy (gas phase, no zero-point energy; products apart, ions in contact; closed-shell steps only)

(barrier, reaction energy; kcal/mol)
CP(C)C/C(O)=C/[Si](C)(C)C → C.C[Si](C)=CC(=O)CP(C)C: 47.8 ± 0.8, 33.5 ± 0.8
CC(C)C/C(O)=C/P(C)C → C.C/P=C\C(=O)CC(C)C: 53.0 ± 0.7, 18.3 ± 0.7
CP(C)/C=C(\O)CC(F)(F)F → C.C/P=C/C(=O)CC(F)(F)F: 56.0 ± 0.8, 19.5 ± 0.8
CC(C)C/C(O)=C/P(C)C → C.C/P=C/C(=O)CC(C)C: 56.1 ± 0.7, 17.3 ± 0.7
CP(C)/C=C(\O)CCF → C.C/P=C/C(=O)CCF: 56.6 ± 0.6, 18.6 ± 0.6
CP(C)/C=C(\O)CC1CO1 → C.C/P=C\C(=O)CC1CO1: 56.6 ± 0.7, 19.6 ± 0.7
CC/C=C(\O)CC(C)C → C.C=CC(=O)CC(C)C: 64.5 ± 0.4, 10.3 ± 0.4
CC/C=C(/C)O → C.C=CC(C)=O: 64.9 ± 0.2, 10.0 ± 0.2
CC/C=C(\O)CC=O → C.C=CC(=O)CC=O: 65.9 ± 0.3, 11.7 ± 0.3
CS(=O)(=O)/C=C(\O)CCN → C.NCCC(=O)C=S(=O)=O: 69.5 ± 0.7, 32.7 ± 0.7
C[C@@H]1CSC(=O)[Si@@]1(C)O → C.CC1CSC(=O)[Si]1=O: 69.6 ± 0.6, 46.3 ± 0.6
CC(S)(CCS)NN → C.NNC(=S)CCS: 75.1 ± 0.6, 0.7 ± 0.6
C=C(C)/C=C(/C)O → C.C=C=CC(C)=O: 75.5 ± 0.3, 24.4 ± 0.3
CC(C)=C(C)[C@@](C)(N)[C@H](C)N → C.CC(C)=C(C)C(=N)C(C)N: 77.6 ± 2.1, 5.2 ± 0.8
B/C(CC)=C(/C)S → BC(=C)C(=C)S.C: 79.7 ± 0.5, 21.8 ± 0.5
CC/C(CO)=C(\C)[SiH2]C → C.C=C(CO)C(=C)[SiH2]C: 79.9 ± 2.1, 20.3 ± 0.6
C[C@@H]1C[C@@](Cl)(CN)CN1 → C.NCC1(Cl)CC=NC1: 85.4 ± 2.1, 13.8 ± 0.6
C/C(O)=C\C(C)C → C.C=C(O)/C=C\C: 86.3 ± 0.3, 20.2 ± 0.3
C=CCC(C)(C)C(C)O → C.C=CCC(C)(C)C=O: 88.8 ± 0.4, 10.3 ± 0.4
C/C(O)=C/B(O)O → C.O=C=CB(O)O: 89.2 ± 0.5, 14.1 ± 0.5
CC/C=C(\O)CNC(C)=O → C.CC/C=C(\O)CN=C=O: 89.8 ± 0.7, 21.0 ± 0.7
COc1ccc(/C=C(/C)O)cc1 → C.COc1ccc(C=C=O)cc1: 90.8 ± 0.5, 17.4 ± 0.5
CC(=O)NC/C(O)=C/CN → C.NC/C=C1/CNC(=O)O1: 93.8 ± 0.7, 8.6 ± 0.7
COCO/C(CCCl)=[S+]\C → C.C/[S+]=C(/CCCl)OC=O: 94.5 ± 2.1, 2.1 ± 0.7
CNC(C)C(F)=C=O → C.C/N=C/C(F)=C=O: 106.3 ± 0.6, 14.3 ± 0.6